Lowest calculated barriers found (gas phase, electronic energies; products apart; closed-shell steps only)

C#CC(Br)CO
  C=C=CBr.C=O   ΔE 0.92 ± 0.02 eV, activation energy 2.13 ± 0.02 eV  (loss of formaldehyde)
  Br.C#CCC=O   ΔE 0.40 ± 0.02 eV, activation energy 2.41 ± 0.02 eV  (loss of hydrogen bromide)
  OCC=C=CBr   ΔE 0.07 ± 0.02 eV, activation energy 2.44 ± 0.09 eV  ([1,3] shift of a group)
  Br.C#CC1CO1   ΔE 1.43 ± 0.02 eV, activation energy 2.47 ± 0.02 eV  (loss of hydrogen bromide)
  C#CC(=C)Br.O   ΔE 0.54 ± 0.02 eV, activation energy 2.98 ± 0.02 eV  (loss of water)
  C1OCC2[Br+][C-]12   ΔE 1.82 ± 0.02 eV, activation energy 3.35 ± 0.02 eV
  C=C1OCC1Br   ΔE -0.30 ± 0.02 eV, activation energy 3.40 ± 0.02 eV
  C#CCBr.C=O   ΔE 0.94 ± 0.02 eV, activation energy 4.19 ± 0.02 eV  (loss of formaldehyde)

C[Si](C)(C)C(Br)CO
  C=CBr.C[Si](C)(C)O   ΔE -0.33 ± 0.02 eV, activation energy 2.03 ± 0.03 eV
  Br.C[Si](C)(C)CC=O   ΔE 0.33 ± 0.02 eV, activation energy 2.10 ± 0.03 eV  (loss of hydrogen bromide)
  CC(CO)[Si](C)(C)Br   ΔE -1.11 ± 0.02 eV, activation energy 2.34 ± 0.03 eV
  Br.C[Si](C)(C)/C=C/O   ΔE 0.67 ± 0.03 eV, activation energy 2.36 ± 0.03 eV  (loss of hydrogen bromide)
  C[Si](C)(C)C(O)CBr   ΔE 0.12 ± 0.02 eV, activation energy 2.43 ± 0.03 eV
  C=C(Br)[Si](C)(C)C.O   ΔE 0.51 ± 0.02 eV, activation energy 2.91 ± 0.02 eV  (loss of water)

CS(=O)(=O)C(Br)CO
  C=C(Br)S(C)(=O)=O.O   ΔE 0.70 ± 0.02 eV, activation energy 2.62 ± 0.02 eV  (loss of water)
  CS(=O)(O)=C(Br)CO   ΔE 1.96 ± 0.02 eV, activation energy 2.73 ± 0.02 eV  ([1,3] hydrogen shift)
  C=S(=O)(O)C(Br)CO   ΔE 2.00 ± 0.02 eV, activation energy 2.81 ± 0.02 eV  ([1,3] hydrogen shift)
  BrC1CO1.CS(=O)O   ΔE 1.78 ± 0.02 eV, activation energy 3.41 ± 0.02 eV
  CS(=O)(=CBr)OCO   ΔE 2.31 ± 0.02 eV, activation energy 3.62 ± 0.02 eV  ([1,3] shift of a group)

O=C(O)C(Br)CO
  C=O.OC(O)=CBr   ΔE 1.95 ± 0.02 eV, activation energy 2.11 ± 0.02 eV  (loss of formaldehyde)
  OC1(O)OCC1Br   ΔE 1.01 ± 0.02 eV, activation energy 2.52 ± 0.02 eV
  O=C(O)CC(O)Br   ΔE -0.20 ± 0.02 eV, activation energy 2.63 ± 0.02 eV
  O=C(O)C(O)CBr   ΔE -0.03 ± 0.02 eV, activation energy 2.70 ± 0.02 eV
  O.O=C1OCC1Br   ΔE 1.06 ± 0.02 eV, activation energy 2.70 ± 0.02 eV  (loss of water)
  Br.O=C(O)/C=C/O   ΔE 0.52 ± 0.02 eV, activation energy 2.77 ± 0.02 eV  (loss of hydrogen bromide)
  C=C(Br)C(=O)O.O   ΔE 0.65 ± 0.02 eV, activation energy 2.78 ± 0.02 eV  (loss of water)
  OCC(Br)=C(O)O   ΔE 0.98 ± 0.02 eV, activation energy 3.18 ± 0.02 eV  ([1,3] hydrogen shift)
  O=C=O.OCCBr   ΔE -0.29 ± 0.02 eV, activation energy 3.35 ± 0.02 eV  (loss of carbon dioxide)

OCC(Br)c1ccc(Cl)cc1
  C=O.ClC1=CC/C(=C/Br)C=C1   ΔE 2.31 ± 0.03 eV, activation energy 2.81 ± 0.03 eV  (loss of formaldehyde)
  C=O.ClC1=CC/C(=C\Br)C=C1   ΔE 2.21 ± 0.03 eV, activation energy 2.89 ± 0.03 eV  (loss of formaldehyde)
  ClC1=CC=C2[C@H](Br)CO[C@H]2C1   ΔE 1.10 ± 0.03 eV, activation energy 3.70 ± 0.04 eV
  ClC1=C[C@H]2OC[C@H](Br)[C@@H]2C=C1   ΔE 1.39 ± 0.03 eV, activation energy 3.85 ± 0.03 eV
  C=O.Clc1ccc(CBr)cc1   ΔE 0.92 ± 0.03 eV, activation energy 4.18 ± 0.03 eV  (loss of formaldehyde)
  OCC(Br)=C1C=CC(Cl)C=C1   ΔE 1.27 ± 0.03 eV, activation energy 4.33 ± 0.03 eV  ([1,5] hydrogen shift)

C=C(C)C(Br)CO
  C=O.CC(C)=CBr   ΔE 0.90 ± 0.02 eV, activation energy 2.02 ± 0.02 eV  (loss of formaldehyde)
  Br.C=C(C)/C=C/O   ΔE 0.65 ± 0.02 eV, activation energy 2.26 ± 0.02 eV  (loss of hydrogen bromide)
  CC1(C)OCC1Br   ΔE 0.28 ± 0.02 eV, activation energy 2.94 ± 0.02 eV
  C=C(C)C(=C)Br.O   ΔE 0.51 ± 0.02 eV, activation energy 3.14 ± 0.02 eV  (loss of water)
  C[C@H]1COC[C@@H]1Br   ΔE -0.24 ± 0.02 eV, activation energy 3.46 ± 0.02 eV
  C=C(C)CBr.C=O   ΔE 0.91 ± 0.02 eV, activation energy 4.20 ± 0.02 eV  (loss of formaldehyde)
  C=C(C)C(Br)C=O.[H][H]   ΔE 1.23 ± 0.02 eV, activation energy 4.21 ± 0.02 eV  (loss of hydrogen)